Lowest calculated barriers found (gas phase, no zero-point energy; products apart; closed-shell steps only; ±0.6 kcal/mol)

reactant: FC1=C(F)CCB1
product: B/C(F)=C(/F)C=C
barrier: 64.0 kcal/mol
reaction energy: 26.1 kcal/mol

reactant: FC1=C(F)CCB1
product: F[C@@H]1BC=C[C@H]1F
barrier: 68.7 kcal/mol
reaction energy: 6.5 kcal/mol

reactant: FC1=C(F)CCB1
product: FBCCC#CF
barrier: 91.6 kcal/mol
reaction energy: 9.5 kcal/mol

reactant: NC1(S)CNCSC1
product: [NH3+]C1([S-])CNCSC1
barrier: 33.5 kcal/mol
reaction energy: 16.5 kcal/mol

reactant: NC1(S)CNCSC1
product: N=C1CNCSC1.S
barrier: 42.4 kcal/mol
reaction energy: 18.8 kcal/mol

reactant: NC1(S)CNCSC1
product: C=NCC(N)(S)CS
barrier: 53.2 kcal/mol
reaction energy: 18.9 kcal/mol

reactant: NC1(S)CNCSC1
product: CSCNCC(N)=S
barrier: 73.4 kcal/mol
reaction energy: 3.2 kcal/mol

reactant: NC1(S)CNCSC1
product: CNCSCC(N)=S
barrier: 74.7 kcal/mol
reaction energy: 3.8 kcal/mol